Lowest calculated barriers found (gas phase, electronic energies; reactants and products apart; closed-shell steps only; machine-learned potential)

Start: CC12[BH2-][O+]1CO2
1. CC1=[O+]CO[BH2-]1; reaction energy -34.7 ± 0.4 kcal/mol   barrier 0.6 ± 0.4 kcal/mol
2. C=O.CC1=[O+][BH2-]1; reaction energy 0.5 ± 0.5 kcal/mol   barrier 28.9 ± 0.4 kcal/mol


Start: CON1CCN2COC21
1. C=NCCN(C=O)OC; reaction energy -18.6 ± 0.6 kcal/mol   barrier 34.6 ± 0.6 kcal/mol
2. C=O.CON1C=NCC1; reaction energy -0.8 ± 0.6 kcal/mol   barrier 43.5 ± 0.6 kcal/mol
3. C=NC1OCN1COC; reaction energy -19.1 ± 0.6 kcal/mol   barrier 73.6 ± 2.1 kcal/mol
4. C1=NC2OCN2C1.CO; reaction energy -22.0 ± 0.6 kcal/mol   barrier 77.3 ± 0.6 kcal/mol


Start: C=C(C=O)CCCN
1. C/C(=C/O)CCC=N; reaction energy -0.8 ± 0.6 kcal/mol   barrier 43.1 ± 0.6 kcal/mol
2. O=CC1CCCNC1; reaction energy -10.6 ± 0.6 kcal/mol   barrier 50.9 ± 0.6 kcal/mol
3. CC1(C=O)CCCN1; reaction energy -10.1 ± 0.6 kcal/mol   barrier 56.8 ± 0.6 kcal/mol
4. C=CCC(=C)C=O.N; reaction energy 15.6 ± 0.6 kcal/mol   barrier 70.3 ± 0.6 kcal/mol
5. C=C1CC[C@H](N)[C@@H]1O; reaction energy -5.4 ± 0.6 kcal/mol   barrier 81.2 ± 0.6 kcal/mol
6. C=C(C=O)CC.C=N; reaction energy 22.2 ± 0.6 kcal/mol   barrier 109.9 ± 0.6 kcal/mol


Start: CCC(C)(C=N)CCO
1. C=CC(C)(C=N)CC.O; reaction energy 11.1 ± 0.6 kcal/mol   barrier 70.6 ± 0.6 kcal/mol
2. C=O.CCC(C)(C)C=N; reaction energy 16.7 ± 0.6 kcal/mol   barrier 93.3 ± 0.6 kcal/mol


Start: C#CP1CC1=C.S=C1CCSN1
1. C#CP1CC1CSC1=NSCC1; reaction energy -33.6 ± 0.8 kcal/mol   barrier 20.6 ± 0.8 kcal/mol
2. C#CP1CC1(C)SC1=NSCC1; reaction energy -34.9 ± 0.8 kcal/mol   barrier 22.3 ± 0.9 kcal/mol
3. C#CP1CC1CSC1=CCSN1; reaction energy -18.4 ± 0.8 kcal/mol   barrier 29.3 ± 0.9 kcal/mol
4. C#CP1C=C1CSC1CCSN1; reaction energy -1.6 ± 0.8 kcal/mol   barrier 40.3 ± 0.8 kcal/mol
5. C#CP1C=C1CC1(S)CCSN1; reaction energy -6.6 ± 0.8 kcal/mol   barrier 40.7 ± 0.8 kcal/mol
6. C=C1CP=C1CSC1=NSCC1; reaction energy -50.0 ± 0.8 kcal/mol   barrier 43.3 ± 0.8 kcal/mol


Start: N#Cc1ccc(N2C=CNC=C2)cc1
1. N#Cc1ccc([N+]2=CCN=C[CH-]2)cc1; reaction energy 18.1 ± 1.0 kcal/mol   barrier 75.8 ± 2.2 kcal/mol


Start: C#CC(C)(N)CSCC
1. C#C/C(C)=C/SCC.N; reaction energy 10.4 ± 0.6 kcal/mol   barrier 67.3 ± 0.6 kcal/mol
2. C#C.CCSCC(C)=N; reaction energy 18.3 ± 0.6 kcal/mol   barrier 68.8 ± 0.6 kcal/mol
3. C#C.CCS/C=C(\C)N; reaction energy 20.0 ± 0.6 kcal/mol   barrier 72.0 ± 0.7 kcal/mol
4. C=C1NC1(C)CSCC; reaction energy 3.1 ± 0.6 kcal/mol   barrier 88.9 ± 0.7 kcal/mol
5. C#CC(C)=N.CCSC; reaction energy 16.8 ± 0.6 kcal/mol   barrier 105.4 ± 0.6 kcal/mol


Start: C[Si]1(C)COCC(=S)S1
1. C=C(S)S[Si](C)(C)C=O; reaction energy 9.0 ± 0.6 kcal/mol   barrier 52.7 ± 0.7 kcal/mol
2. C[Si]1(C)COC=C(S)S1; reaction energy 1.7 ± 0.6 kcal/mol   barrier 55.0 ± 0.7 kcal/mol
3. C[Si](C)(S)COC=C=S; reaction energy 26.0 ± 0.6 kcal/mol   barrier 66.6 ± 2.1 kcal/mol
4. C[Si@]12COC[C@](S)(C1)S2; reaction energy 7.8 ± 0.6 kcal/mol   barrier 76.6 ± 0.7 kcal/mol
5. C=[Si](C)COCC(=S)S; reaction energy 62.1 ± 0.6 kcal/mol   barrier 81.7 ± 0.6 kcal/mol
6. C[Si]1(S)COCC(=S)C1; reaction energy -1.8 ± 0.6 kcal/mol   barrier 89.0 ± 0.6 kcal/mol